Calculated relative energies of isomers, kJ/mol (electronic energies, gas phase; best shapes found; ±3 kJ/mol)

CSS[C@H]1C(=O)S[C@H]1O < CSS[C@H]1C(=O)O[C@@H]1S < CSSC(=C=O)C(O)S < CSS[C@H](C#[O+])[C@@H](O)[S-]
0, 8, 66, 218

C=CSC/C(CC)=N/O < C/C=C1/CSCCN1O < C=CC(=C)N(O)CCS
0, 3, 70

COC(=O)/C=C(/N)CBr < COC(=O)CCC(=N)Br < COC(=O)CC(=N)CBr < CO/C(O)=C/C(=N)CBr < COC1(O)C/C(=C\Br)N1
0, 1, 15, 100, 150

COP(=O)(CS(C)=O)OC < COP([O-])(=C[S+](C)O)OC < [CH2-][S+](O)CP(=O)(OC)OC < COP(O)(=CS(C)=O)OC < [CH2-][S+]1CP(O)(OC)(OC)O1
0, 66, 129, 144, 171

F/C=N\C=N/Br < F/C=N/C=N\Br < N#CN(Br)CF
0, 3, 17

CN[C@@](C)(F)[C@H](C)C=O < CCC(F)(CC=O)NC < CN[C@]1(F)C[C@H](O)[C@H]1C
0, 4, 49